Computed reactions, easiest found (gas phase, electronic energies; products apart, ions in contact; closed-shell steps only; machine-learned potential)

Reactions of C=C(C)[C@@H]1NC=C[C@@H]1Cl

| product | barrier (kJ/mol) | reaction energy (kJ/mol) |
|---|---|---|
| C=C(C)/C=[NH+]/[CH-]/C=C/Cl | 185 ± 3 | +140 ± 3 |
| CC1=CNC(/C=C/Cl)C1 | 261 ± 9 | +10 ± 3 |
| C=C1C[C@@H]2C[C@H](Cl)[C@H]1N2 | 303 ± 3 | -29 ± 3 |

Reactions of NCO[C@@]1(OO)N[C@H]1O

| product | barrier (kJ/mol) | reaction energy (kJ/mol) |
|---|---|---|
| NCOC(=O)NC(O)O | 119 ± 9 | -464 ± 3 |
| NCOC(N)(C=O)OO | 177 ± 3 | -88 ± 3 |
| NCOC(=O)/[NH+]=C/O.[OH-] | 211 ± 9 | -33 ± 9 |

Reactions of FC(=C=S)C1CC1

| product | barrier (kJ/mol) | reaction energy (kJ/mol) |
|---|---|---|
| FC1=CCCC1=S | 186 ± 2 | -169 ± 2 |
| F.S=C=C=C1CC1 | 334 ± 9 | +93 ± 2 |

Reactions of CC(C)=C1CCCC(CO)S1

| product | barrier (kJ/mol) | reaction energy (kJ/mol) |
|---|---|---|
| CC(C)C(=S)CCC/C=C\O | 262 ± 3 | +69 ± 3 |
| C=O.CC(C)=C1CCCCS1 | 408 ± 3 | +90 ± 3 |